Computed reactant, transition state and product (electronic energies, gas phase; from a machine-learned potential, ±0.5 kcal/mol)

BC(=C=O)CC → O=C=C1BCC1.[H][H] (loss of hydrogen)

Start (Å)
B -1.054 -1.453 0.694
C 0.061 -0.444 0.690
C 0.314 0.034 1.906
O 0.509 0.422 2.975
C 0.826 0.062 -0.522
C 0.045 1.122 -1.289
H -1.374 -1.958 -0.336
H -1.602 -1.743 1.711
H 1.799 0.454 -0.226
H 1.015 -0.795 -1.168
H -0.137 1.996 -0.666
H 0.590 1.441 -2.176
H -0.921 0.727 -1.602

Saddle point (Å), 59.3 kcal/mol above the start
B -1.005 -0.505 0.141
C 0.437 -0.412 0.771
C 0.956 -0.800 1.901
O 1.402 -1.143 2.924
C 0.992 0.511 -0.309
C -0.403 0.817 -0.887
H -1.091 -1.530 -0.659
H -2.083 -0.394 0.618
H 1.548 1.379 0.039
H 1.609 -0.030 -1.030
H -0.871 1.683 -0.428
H -0.475 0.914 -1.970
H -0.941 -0.629 -1.117

Product (Å), +36.0 kcal/mol from the start
B -1.164 0.146 0.534
C 0.250 -0.212 0.960
C 0.753 -1.032 1.858
O 1.153 -1.764 2.658
C 0.845 0.748 -0.076
C -0.587 1.159 -0.544
H 0.092 -1.843 -1.620
H -2.235 -0.219 0.895
H 1.427 1.558 0.359
H 1.439 0.251 -0.842
H -0.819 2.212 -0.382
H -0.798 0.926 -1.588
H -0.281 -2.068 -2.222

Bond lengths, start to saddle to product (Å; atoms in order): B1-H7 1.19, 1.30, 3.19; C6-H13 1.09, 1.56, 3.65; B1-C6 3.43, 1.78, 1.59; H7-H13 3.00, 1.02, 0.74


O=C1C(P)=CC1CO → O=C=C(P)/C=C\CO (ring opening)

Start (Å)
O 0.424 1.758 -1.489
C 0.411 0.979 -0.579
C 1.424 0.127 0.122
P 3.217 -0.122 -0.018
C 0.465 -0.366 0.941
C -0.700 0.416 0.352
C -1.785 -0.370 -0.340
O -2.512 -1.058 0.670
H 3.178 -0.864 -1.220
H 3.460 1.096 -0.689
H 0.492 -1.080 1.749
H -1.137 1.154 1.025
H -1.339 -1.077 -1.046
H -2.429 0.315 -0.895
H -3.270 -1.482 0.265

Saddle point (Å), 28.0 kcal/mol above the start
O 0.425 2.117 -1.259
C 0.542 1.159 -0.592
C 1.329 0.228 0.092
P 2.986 -0.416 -0.236
C 0.453 0.002 1.157
C -0.857 0.345 0.755
C -1.593 -0.370 -0.337
O -2.470 -1.312 0.281
H 2.662 -1.353 -1.241
H 3.382 0.580 -1.154
H 0.770 -0.224 2.169
H -1.529 0.770 1.496
H -0.887 -0.879 -1.001
H -2.174 0.341 -0.930
H -3.143 -1.562 -0.355

Product (Å), -1.8 kcal/mol from the start
O 0.578 1.479 -2.140
C 0.877 0.897 -1.181
C 1.280 0.266 -0.095
P 3.015 -0.291 -0.060
C 0.423 0.056 1.080
C -0.905 -0.116 1.083
C -1.773 -0.167 -0.127
O -2.840 -1.063 0.152
H 2.961 -1.350 -0.995
H 3.553 0.626 -0.988
H 0.956 0.043 2.023
H -1.416 -0.238 2.029
H -1.192 -0.506 -0.990
H -2.166 0.829 -0.360
H -3.452 -1.038 -0.585

Changing bonds at start, saddle and product (Å; atoms numbered as listed): C2-C6 1.55, 2.11, 3.05